Loss of methane, calculated (electronic energies, gas phase; products apart; closed-shell steps only)

(reaction energy, barrier; kcal/mol)
C[C@@H]1NC[C@@](C)(O)CO1 | C.CC1NCC(=O)CO1 | 13.2 ± 0.6 | 91.7 ± 0.6
C/C(O)=C(/C)C(C)CCl | C.CC(=C=O)C(C)CCl | 16.9 ± 0.6 | 92.7 ± 0.7
C[C@@H](O)[C@@]1(C)CC=N[C@@H]1O | C.C[C@]1(C=O)CC=N[C@@H]1O | 12.6 ± 0.7 | 92.0 ± 0.7
C[C@@H]1C(=O)CC[C@]1(C)N | C.CC1C(=N)CCC1=O | 16.6 ± 0.6 | 88.2 ± 2.1